Loss of hydrogen fluoride: 14 computed examples (gas phase, no zero-point energy; products apart; closed-shell steps only; machine-learned potential, ±0.6 kcal/mol)

barrier, reaction energy in kcal/mol
O=C=C(S)CF>>C=C1SC1=O.F  44.5  15.2
C[C@@H]1C[C@@H](Cl)C[C@H]1CF>>C=C1C[C@H](Cl)C[C@H]1C.F  63.0  11.6
C=C(C)[C@@H](C#N)[C@](O)(F)CO>>C=C(C)C(C#N)C(=O)CO.F  47.0  9.9
C#CC(N)(F)N(C=C)SC>>C#CC(=N)N(C=C)SC.F  26.9  3.1
COC(F)(F)/C(C)=N\N>>CO/C(F)=C(\C)N=N.F  38.8  27.9
C=C1C[SiH2]CC1(F)C=S>>C=C1C[SiH2]CC1=C=S.F  69.7  13.9
C[C@@H]1OC=C2C[C@H]2[C@H](F)O1>>CC1OC=C2CC2=CO1.F  63.7  25.1
N#CCC(F)=C=O>>F.N#CC=C=C=O  70.4  12.6
CC(C=O)C(=S)C(=O)F>>CC1=COC(=O)C1=S.F  49.9  -0.8
CC/C(F)=C(/CC)COC>>CC=C=C(CC)COC.F  71.4  24.6
C[C@@H](N(C)N)[C@@](N)(O)F>>CC(C(=N)O)N(C)N.F  30.6  11.4
O=C=C(Cl)CC(F)(F)F>>F.O=C=C(Cl)C=C(F)F  72.9  30.9
O=C=C(F)CBr>>F.O=C=C=CBr  73.8  11.4
O=C=CCC(F)(F)F>>F.O=C=CC=C(F)F  75.2  29.6